Ring opening, calculated (electronic energies, gas phase; machine-learned potential)

reaction energy in eV
C=CC1C=C(C(C)=O)C1 | C=C/C=C/C(=C)C(C)=O | -0.51 ± 0.02
C#CC1C=C(Oc2ccccc2)C1 | C#C/C=C/C(=C)Oc1ccccc1 | -0.51 ± 0.02
CC(=O)OC1=CC(C2CCC2)C1 | C=C(/C=C\C1CCC1)OC(C)=O | -0.22 ± 0.02
CS(=O)(=O)C1C=CC1 | C=C/C=C/S(C)(=O)=O | -0.41 ± 0.02
Fc1ccc(C2=CCC2)cc1 | C=CC(=C)c1ccc(F)cc1 | -0.26 ± 0.03
COCC1C=C(Br)C1 | C=C(Br)/C=C/COC | -0.38 ± 0.02
C=CC1C=C(C(=O)OC)C1 | C=C/C=C\C(=C)C(=O)OC | -0.38 ± 0.02
OB(O)C1C=CC1 | C=C/C=C\B(O)O | -0.45 ± 0.02
FC#C[C@@]12C[C@@H]1C=N2 | FC#CC1=NC=CC1 | -2.08 ± 0.02
C=CC1C=C(C#N)C1 | C=C/C=C/C(=C)C#N | -0.63 ± 0.02
[SiH3]C1=CC(S)C1 | C=C([SiH3])/C=C/S | -0.41 ± 0.02
C=C(C)C1C=C(c2ccc(N)cc2)C1 | C=C(C)/C=C/C(=C)c1ccc(N)cc1 | -0.44 ± 0.04
NCC1C=C(C(F)(F)F)C1 | C=C(/C=C/CN)C(F)(F)F | -0.39 ± 0.03
FC(F)(F)OC1=CCC1 | C=CC(=C)OC(F)(F)F | -0.36 ± 0.03
CN(C)C1=CC(Br)C1 | C=C(/C=C/Br)N(C)C | -0.02 ± 0.02
N#CC1C=C(C2CCC2)C1 | C=C(/C=C/C#N)C1CCC1 | -0.46 ± 0.03
C1=CC(c2cccs2)C1 | C=C/C=C\c1cccs1 | -0.57 ± 0.03
C=C1[C@@H](C)N2O[C@@]12N | C=C1C(=[NH2+])N([O-])C1C | -0.57 ± 0.02
COC(=O)C1C=CC1 | C=C/C=C\C(=O)OC | -0.55 ± 0.01
FC(F)(F)C1C=C(Br)C1 | C=C(Br)/C=C\C(F)(F)F | -0.02 ± 0.03
CC(C)(C)C1C=C(S)C1 | C=C(S)/C=C\C(C)(C)C | -0.10 ± 0.03
ClCC1C=CC1 | C=C/C=C/CCl | -0.46 ± 0.02
CC(C)(C)C1C=CC1 | C=C/C=C/C(C)(C)C | -0.52 ± 0.01
N#CCC1C=CC1 | C=C/C=C/CC#N | -0.47 ± 0.02
N#CC1C=C(c2ccccc2)C1 | C=C(/C=C/C#N)c1ccccc1 | -0.33 ± 0.04